Easiest reactions found, calculated (gas phase, electronic energies; reactants and products apart)

reactant: O=C(O)C(CCO)NCl
product: O.O=C1OCCC1NCl
barrier: 50.7 ± 0.6 kcal/mol
reaction energy: 6.5 ± 0.6 kcal/mol

reactant: O=C(O)C(CCO)NCl
product: Cl.N=C(CCO)C(=O)O
barrier: 60.2 ± 0.6 kcal/mol
reaction energy: -15.4 ± 0.6 kcal/mol

reactant: O=C(O)C(CCO)NCl
product: N=CCCO.O=C(O)Cl
barrier: 70.8 ± 0.6 kcal/mol
reaction energy: -5.6 ± 0.6 kcal/mol

reactant: O=C(O)C(CCO)NCl
product: C=CC(NCl)C(=O)O.O
barrier: 72.1 ± 0.6 kcal/mol
reaction energy: 14.7 ± 0.6 kcal/mol

reactant: O=C(O)C(CCO)NCl
product: OCCC(NCl)=C(O)O
barrier: 80.3 ± 0.6 kcal/mol
reaction energy: 18.0 ± 0.6 kcal/mol

reactant: O=C(O)C(CCO)NCl
product: O=C=O.OCCCNCl
barrier: 81.2 ± 0.6 kcal/mol
reaction energy: -4.5 ± 0.6 kcal/mol


reactant: OCOC#CCl.SC1OCO1
product: OCO[C]C(Cl)SC1OCO1
barrier: 36.4 ± 2.2 kcal/mol
reaction energy: -12.6 ± 0.8 kcal/mol


reactant: C=CC(=O)C(F)(CC)CO
product: C=C[C@@]1(O)OC[C@]1(F)CC
barrier: 51.8 ± 0.7 kcal/mol
reaction energy: 14.1 ± 0.7 kcal/mol

reactant: C=CC(=O)C(F)(CC)CO
product: CCC1(F)COCCC1=O
barrier: 57.8 ± 0.7 kcal/mol
reaction energy: -8.0 ± 0.7 kcal/mol

reactant: C=CC(=O)C(F)(CC)CO
product: C=CC(=O)/C(=C\O)CC.F
barrier: 64.4 ± 0.7 kcal/mol
reaction energy: 1.4 ± 0.7 kcal/mol

reactant: C=CC(=O)C(F)(CC)CO
product: C=CC(=O)C(F)CC.C=O
barrier: 100.0 ± 0.7 kcal/mol
reaction energy: 23.0 ± 0.7 kcal/mol